Calculated reaction energies (electronic energies, gas phase; products apart; closed-shell steps only; from a machine-learned potential, ±0.7 kcal/mol)

CC1NCC=C1C#CO
- CC1NCC=C1C=C=O: ΔE = -30.4 kcal/mol
- CC1=C(C#CO)[CH-]C[NH2+]1: ΔE = 47.7 kcal/mol  ([1,2] hydrogen shift)
- CC1NC=CC1=C=CO: ΔE = -14.1 kcal/mol  ([1,5] hydrogen shift)

COC1=C(N)BOC(C)(C)S1
- COC1=C2NB2OC(C)(C)S1.[H][H]: ΔE = 76.7 kcal/mol  (loss of hydrogen)
- COC1SC(C)(C)OBC1=N: ΔE = 5.6 kcal/mol
- COC1=C(N)BOC(C)(S)C1: ΔE = -0.3 kcal/mol